Calculated reactions, lowest barriers found (electronic energies, gas phase; reactants and products apart)

Reactions of CNC(=O)CCl.OC1NC=C1P
1. CN.O=C(CCl)OC1NC=C1P; barrier 34.2 ± 0.8 kcal/mol, energy change 8.9 ± 0.8 kcal/mol
2. CN[C@@H](CCl)OPC1=CN[C@H]1O; barrier 75.7 ± 0.8 kcal/mol, energy change -3.5 ± 0.8 kcal/mol


Reactions of C=NC[C@@H](N)[C@@]1(C)C=NCO1
1. C=NC.CC1(C=N)C=NCO1; barrier 53.4 ± 0.8 kcal/mol, energy change 22.6 ± 0.8 kcal/mol


Reactions of C/N=C\CCN.CCSP(C)O
1. CCSP(C)OC(CCN)NC; barrier 16.9 ± 0.8 kcal/mol, energy change -17.4 ± 0.8 kcal/mol
2. CCN.CCSP(C)O/C=N\C; barrier 73.6 ± 0.8 kcal/mol, energy change -0.1 ± 0.8 kcal/mol


Reactions of CC1(O)C=C=CC=C1
1. C#C/C=C\C=C(/C)O; barrier 21.8 ± 0.3 kcal/mol, energy change -18.8 ± 0.3 kcal/mol
2. C#C/C=C\C=C(\C)O; barrier 39.8 ± 0.3 kcal/mol, energy change -18.9 ± 0.3 kcal/mol
3. C[C@@]12C=C=CC[C@@H]1O2; barrier 70.3 ± 0.3 kcal/mol, energy change 5.9 ± 0.3 kcal/mol


Reactions of CC1CCN=C1N
1. CC1CCNC1=N; barrier 52.0 ± 0.5 kcal/mol, energy change 1.3 ± 0.5 kcal/mol
2. CC1=C(N)NCC1; barrier 90.0 ± 0.5 kcal/mol, energy change 12.3 ± 0.5 kcal/mol
3. N[C@@]12C[C@@H]1CCN2; barrier 92.0 ± 0.5 kcal/mol, energy change 28.5 ± 0.5 kcal/mol
4. CCCCN=C=N; barrier 94.3 ± 0.5 kcal/mol, energy change 19.6 ± 0.5 kcal/mol
5. C[C@@H]1[C@H]2CN[C@@]12N; barrier 97.5 ± 0.5 kcal/mol, energy change 46.9 ± 0.5 kcal/mol


Reactions of CC1OC(F)=C(F)P1#[N+][O-]
1. C/C=P/C(F)(N=O)C(=O)F; barrier 32.0 ± 2.1 kcal/mol, energy change -8.1 ± 2.1 kcal/mol
2. Cc1oc(F)c(F)p1.N=O; barrier 32.8 ± 2.1 kcal/mol, energy change 15.2 ± 2.1 kcal/mol
3. C[C@@H]1O[C@@]2(F)P1[C@@]2(F)N=O; barrier 33.0 ± 2.1 kcal/mol, energy change 25.1 ± 2.1 kcal/mol
4. C=CO/C(F)=C(F)\P=N\O; barrier 58.1 ± 2.1 kcal/mol, energy change 10.4 ± 2.1 kcal/mol